Isomers by computed energy, kcal/mol (gas phase, no zero-point energy; best shapes found; machine-learned potential, ±0.6 kcal/mol)

| isomer | energy |
|---|---|
| CCC(=O)N(C)C(C)N | 0.0 |
| CC(N)/N=C(\O)C(C)C | 1.7 |
| C/C=C(\O)N(C)C(C)N | 24.5 |